Lowest calculated barriers found (gas phase, no zero-point energy; relative to separate molecules; products apart, ions in contact; closed-shell steps only)

{"reactant": "COC/[O+]=C(/F)C[Si](C)(C)C", "reactions_kcal_mol": [{"product": "C[OH+]CO/C(F)=C\\[Si](C)(C)C", "barrier": 38.1, "reaction_energy": 33.1, "error": 0.8, "type": "[1,5] hydrogen shift"}]}

---

{"reactant": "C=C(C)C(O)[CH-]C#N", "reactions_kcal_mol": [{"product": "C=C(C)/C=C/C#N.[OH-]", "barrier": 21.0, "reaction_energy": 11.2, "error": 0.6, "type": "dissociation"}, {"product": "[CH2-]C(C)(O)/C=C/C#N", "barrier": 26.5, "reaction_energy": 17.5, "error": 0.6, "type": "[1,2] shift of a group"}, {"product": "C=C(C)C([O-])C=C=N", "barrier": 45.2, "reaction_energy": 31.2, "error": 0.6, "type": "[1,5] hydrogen shift"}]}

---

{"reactant": "CC#CC(O)=S.ClC#CC1=CS1", "reactions_kcal_mol": [{"product": "CC#CC(=O)SCC(=S)C#CCl", "barrier": 10.6, "reaction_energy": -57.1, "error": 0.8}]}

---

{"reactant": "CC1=NC(C)(C)CCC1", "reactions_kcal_mol": [{"product": "C.CC1=CCCC(C)=N1", "barrier": 74.9, "reaction_energy": 17.8, "error": 0.6, "type": "loss of methane"}, {"product": "CC/C=C(/C)N=C(C)C", "barrier": 108.8, "reaction_energy": 18.1, "error": 0.6}, {"product": "C=C(C)/N=C(/C)CCC", "barrier": 111.8, "reaction_energy": 20.4, "error": 0.6}]}

---

{"reactant": "O=NCS", "reactions_kcal_mol": [{"product": "O=[NH+]C[S-]", "barrier": 26.8, "reaction_energy": 15.8, "error": 0.4, "type": "[1,3] hydrogen shift"}, {"product": "ON1CS1", "barrier": 41.3, "reaction_energy": 5.4, "error": 2.0}, {"product": "[O-]/[NH+]=C/S", "barrier": 52.1, "reaction_energy": -4.2, "error": 0.3, "type": "[1,2] hydrogen shift"}, {"product": "O/N=C/S", "barrier": 58.9, "reaction_energy": -16.1, "error": 0.3, "type": "[1,3] hydrogen shift"}]}

---

{"reactant": "COCC(C)P.NSOC(=O)O", "reactions_kcal_mol": [{"product": "COC[C@H](C)PO[C@@H](O)OSN", "barrier": 60.5, "reaction_energy": -6.5, "error": 0.8, "type": "addition"}, {"product": "COCC(C)PC(=O)OSN.O", "barrier": 70.6, "reaction_energy": 2.0, "error": 0.8}, {"product": "COCC(C)(P)C(O)(O)OSN", "barrier": 78.7, "reaction_energy": -2.5, "error": 0.8, "type": "addition"}]}